Computed activation energies (gas phase, no zero-point energy; machine-learned potential, ±0.6 kcal/mol)

{"reactant": "CC#CSC(=O)CC", "reactions_kcal_mol": [{"product": "CC=C=O.CC=C=S", "barrier": 53.9}, {"product": "CC1[C]SC(=O)CC1", "barrier": 73.2}]}

* * *

{"reactant": "NC1(Br)CON1O", "reactions_kcal_mol": [{"product": "Br.N=C1CON1O", "barrier": 24.3, "type": "loss of hydrogen bromide"}, {"product": "NC(Br)(CO)N=O", "barrier": 38.4}, {"product": "C=C(Br)NN=O.O", "barrier": 41.9, "type": "loss of water"}]}